Computed activation energies (gas phase, no zero-point energy; closed-shell steps only; machine-learned potential, ±0.6 kcal/mol)

reaction, barrier (kcal/mol)
C=C/C(O)=N\C(C)CC >> C=CC(=O)NC(C)CC  35.2
CCC(C)(O)P(C)N >> C/C=C(\C)P(C)N.O  69.5
CCC(C)(O)P(C)N >> C.CCC(=O)P(C)N  85.9
CCC(C)(O)P(C)N >> CC.CC(=O)P(C)N  88.1
CCC(C)(O)P(C)N >> CCC(C)O.CP=N  88.5